Addition, calculated (gas phase, no zero-point energy; relative to separate molecules; closed-shell steps only)

barrier, reaction energy in kJ/mol
C#CC(=C)C=O.C#CNCN=S | C#CC(=C)C(O)C=C=NCN=S | 75 ± 9 | -112 ± 9
C=C=C1CP1.O/C=N/[SiH3] | C=C(C1CP1)N([SiH3])C=O | 99 ± 3 | -202 ± 3
C1=C[C@@H]2C[C@H]12.CC/C=C/ON | C/C=C/[C@H](ON)[C@@H]1C[C@H]2C[C@H]21 | 113 ± 3 | -166 ± 3
C=CN.OC1CON1 | C[C@H](N)O[C@H]1CON1 | 148 ± 2 | -73 ± 2
CCC1C=NC1.CSc1ccco1 | CC[C@H]1C=N[C@@H]1[C@@]1(SC)CC=CO1 | 149 ± 4 | -47 ± 4
C=CC(F)(S)Cl.O=C1NCOS1 | FC(S)(Cl)CCOC1=NCOS1 | 160 ± 4 | -31 ± 4
CC1CNS1.PC(=S)C1=CN1 | P/C(S)=C1\N[C@H]1C[C@@H]1CNS1 | 167 ± 3 | -209 ± 3
C=C[C@]12C[C@H]1O2.OC1=C2CCB12 | C(C[C@]12C[C@H]1O2)OC1=C2CCB21 | 243 ± 4 | -55 ± 4
C=C1NCPS1.COC(=O)SC | COC(OCC1=NCPS1)SC | 255 ± 4 | 38 ± 4
C1=C[C@@H]2C[C@H]12.CC/C=C/ON | CCC[C@H](ON)[C@@H]1C=C2C[C@H]21 | 270 ± 3 | 82 ± 3